Isomers by computed energy, kcal/mol (electronic energies, gas phase; best shapes found; machine-learned potential)

isomer,energy
C=C1CSC(C#N)=C1Br,0
C=C1CC(Br)=C(C#N)S1,2 ± 1
C=C1CC1(Br)C(=S)C#N,43 ± 1

isomer,energy
[SiH3]C1=CCC=C1,0
C/C=C\C#C[SiH3],21 ± 1
C/C=C/C#C[SiH3],21 ± 1
[SiH3]/C=C1\C=CC1,28 ± 1
C=CC=C=C[SiH3],28 ± 1
C/C=C\C1=C[SiH2]1,30 ± 1
C#C/C=C\C[SiH3],31 ± 1
C=C/C=C/C=[SiH2],32 ± 1

isomer,energy
FC(F)=C/C=C\[SiH3],0
FC(F)C=C=C[SiH3],7 ± 1
FC(F)CC1=C[SiH2]1,9 ± 1
C#CC([SiH3])C(F)F,11 ± 1
F[C@@H]1C(=C[SiH3])[C@H]1F,31 ± 1

isomer,energy
C/C(O)=C(C)/C(N)=N\C#N,0
C/C(O)=C(\C)C(=N)NC#N,9 ± 1
C[C@@H]1C(=N)N=C=N[C@@]1(C)O,30 ± 1
CN=C=NC(N)=C=C(C)O,45 ± 1

isomer,energy
CPCC(=O)C(=O)S,0
CPCC(=O)C(O)=S,1 ± 1
CP1CC(=O)C1(O)S,8 ± 1
C=PC/C(O)=C(\O)S,29 ± 1

isomer,energy
CC1=NCCNC1=O,0
CC1=NCCN=C1O,10 ± 1
CC1=C(O)NCC=N1,23 ± 1
C=NC(=O)C(C)N=C,34 ± 1
C/C(C=O)=N/CC=N,37 ± 1
CC1=C([O-])[NH2+]CC=N1,41 ± 1
CC1=C([O-])[NH+]=CCN1,43 ± 1

isomer,energy
CO[C@]12C[C@H](C1)N=C2C#N,0
C=C=N/C(C#N)=C(/C)OC,2 ± 2
[C-]#[N+][C@@]1(C#N)C[C@@]1(C)OC,10 ± 2
COC1(C)CC#[N+][C-]1C#N,43 ± 2

isomer,energy
CC1C(=S)C[B-]23CN2[O+]13,0
CC1ON2CB2CC1=S,8 ± 1
CC1O[N+]2=C[BH-]2CC1=S,20 ± 1

isomer,energy
CS(=O)(=O)/C=C\C=C\N,0
CS(=O)(=O)C=C=CCN,21 ± 1
CS1(=O)=CC=C(CN)O1,41 ± 1
CS(=O)(O)=CC#CCN,60 ± 1
CS(=O)(O)=CC1=CC1N,71 ± 1

isomer,energy
CCC1(C)OCC1=N,0
C=C1NOC1(C)CC,37 ± 1
CC[C@@]1(C)ON2C[C@@H]21,47 ± 1